Easiest calculated reactions found for N#CCN=C=S, by partner (gas phase, no zero-point energy; relative to separate molecules)

| partner | products | barrier (eV) | reaction energy (eV) |
|---|---|---|---|
| dimethylamine | C[NH+](C)/C([S-])=N/CC#N | 0.16 ± 0.03 | -0.45 ± 0.03 |
| dimethylborane | CB(C)N=CCN=C=S | 0.41 ± 0.03 | -1.85 ± 0.03 |
| N,N-dimethylvinylamine | CC(N=C=CN=C=S)N(C)C | 0.89 ± 0.03 | +0.08 ± 0.03 |
| hydrazoic acid | N#CC/N=c1\[nH]nns1 | 0.91 ± 0.03 | -0.65 ± 0.03 |
| hydrogen bromide | N#CC/N=C(/S)Br | 1.00 ± 0.02 | -0.13 ± 0.02 |
| methyl azide | Cn1nns/c1=N/CC#N | 1.03 ± 0.03 | -0.67 ± 0.03 |
| hydroxylamine | N#CC/N=C(/S)NO | 1.18 ± 0.03 | -0.21 ± 0.02 |
| ethanol | CCOC(=S)NCC#N | 1.25 ± 0.03 | -1.02 ± 0.03 |
| aniline | N#CCN1C(=S)[C@H]2C=C[C@@H]1C=C2N | 1.48 ± 0.04 | +0.46 ± 0.04 |
| hydrogen fluoride | N#CCNC(F)=S | 1.66 ± 0.02 | -0.39 ± 0.02 |
| phosphine | N=C(P)CN=C=S | 2.24 ± 0.02 | -0.46 ± 0.02 |